Lowest calculated barriers found (electronic energies, gas phase; reactants and products apart; closed-shell steps only)

Start: FC1ONC1=S

| product | barrier (kcal/mol) | reaction energy (kcal/mol) | kind |
|---|---|---|---|
| N=C=S.O=CF | 25 ± 2 | -57 ± 1 | retro-[2+2] cycloaddition |
| O=[NH+]/C([S-])=C/F | 37 ± 2 | 26 ± 2 | ring opening |
| FC1ON=C1S | 46 ± 1 | 1 ± 1 | [1,3] hydrogen shift |
| F[C@]12ON[C@H]1S2 | 59 ± 1 | 16 ± 1 |  |
| F.O=CC1=NS1 | 60 ± 1 | -7 ± 1 | loss of hydrogen fluoride |
| F[C@H]1S[C@@]12NO2 | 60 ± 1 | 17 ± 1 |  |
| FSC1=CON1 | 68 ± 1 | 25 ± 1 | [1,3] shift of a group |

---

Start: C/C=C(C)\N=C\C#N

| product | barrier (kcal/mol) | reaction energy (kcal/mol) | kind |
|---|---|---|---|
| C=C/C(C)=N\CC#N | 35 ± 1 | -1 ± 1 | [1,5] hydrogen shift |
| CC1=N[C@H](C#N)[C@@H]1C | 38 ± 1 | -2 ± 1 | ring closure (ring of 4) |
| CC1=NC(C#N)CC1 | 69 ± 1 | -24 ± 1 |  |
| [C-]#[N+][C@H](C)[C@@]1(C)C=N1 | 94 ± 2 | 36 ± 1 |  |
| C/C=C1/CN1C=C=N | 108 ± 1 | 53 ± 1 |  |

---

Start: CNC1(F)PCC1(C)C

| product | barrier (kcal/mol) | reaction energy (kcal/mol) | kind |
|---|---|---|---|
| CNC1=PCC1(C)C.F | 33 ± 1 | 4 ± 1 | loss of hydrogen fluoride |
| CN/C(F)=P\CC(C)C | 99 ± 1 | 4 ± 1 |  |

---

Start: CS[C@H]1NO[C@H](N)O1

| product | barrier (kcal/mol) | reaction energy (kcal/mol) | kind |
|---|---|---|---|
| CSNC=O.NC=O | 37 ± 1 | -40 ± 1 |  |
| CSC(O)NOC=N | 44 ± 1 | 4 ± 1 |  |
| CS.NC1OC=NO1 | 49 ± 1 | 6 ± 1 | loss of methanethiol |
| CSC(NO)OC=N | 58 ± 1 | 6 ± 1 |  |

---

Start: C/N=C(/C)C1=COO1.CNSSC

| product | barrier (kcal/mol) | reaction energy (kcal/mol) | kind |
|---|---|---|---|
| CNC(C)(C1=COO1)N(C)SSC | 37 ± 1 | -12 ± 1 | addition |

---

Start: CC1CCOCP1CN

| product | barrier (kcal/mol) | reaction energy (kcal/mol) | kind |
|---|---|---|---|
| C=N.CC1CCOCP1 | 64 ± 1 | 26 ± 1 |  |
| CC1C2COC[PH]12CN | 77 ± 1 | 60 ± 1 |  |
| C=CC(C)P(CN)CO | 79 ± 1 | 12 ± 1 |  |
| CC(CC=O)P(C)CN | 85 ± 2 | -3 ± 1 |  |

---

Start: CCS[C@H]1CN[C@H]2ON21

| product | barrier (kcal/mol) | reaction energy (kcal/mol) | kind |
|---|---|---|---|
| CCS(=O)C1CNC=N1 | 40 ± 2 | -33 ± 1 |  |
| CCSC(=N)CNC=O | 45 ± 1 | -57 ± 1 |  |
| CCSC1CN=CN1O | 63 ± 1 | -10 ± 1 |  |
| CCS[C@H]1CN[C@H]1N=O | 64 ± 1 | 22 ± 1 |  |

---

Start: C[C@@]1(O)C[C@]1(C)O

| product | barrier (kcal/mol) | reaction energy (kcal/mol) | kind |
|---|---|---|---|
| CC(=O)C(C)(C)O | 54 ± 1 | -25 ± 1 |  |
| CC1=CC1(C)O.O | 74 ± 1 | 32 ± 1 | loss of water |
| C=C1CC1(C)O.O | 77 ± 1 | 27 ± 1 | loss of water |

---

Start: CC1O[SiH2]1.CCC(C)(O)F

| product | barrier (kcal/mol) | reaction energy (kcal/mol) | kind |
|---|---|---|---|
| CC[C@](C)(F)O[C@@H](C)[SiH2]O | 27 ± 1 | -42 ± 1 |  |

---

Start: C=C1CC1(N)N(C)CS

| product | barrier (kcal/mol) | reaction energy (kcal/mol) | kind |
|---|---|---|---|
| C=C1CC1(N)[NH+](C)C[S-] | 28 ± 1 | 19 ± 1 | [1,3] hydrogen shift |
| C=C1CC1=N.CNCS | 57 ± 1 | 27 ± 1 |  |
| CN1CS[C@]2(C)C[C@]12N | 61 ± 1 | -32 ± 1 |  |

---

Start: CC(=S)OC1(C)CCC1

| product | barrier (kcal/mol) | reaction energy (kcal/mol) | kind |
|---|---|---|---|
| CC(=O)S.CC1=CCC1 | 39 ± 1 | 15 ± 1 |  |
| C=C1CCC1.CC(O)=S | 61 ± 1 | 18 ± 1 |  |
| CC(=O)CCCC(C)=S | 66 ± 1 | -15 ± 1 |  |
| C=C=S.CC1(O)CCC1 | 77 ± 1 | 31 ± 1 |  |
| C[C@]1(S)O[C@@]2(C)C[C@@H]1C2 | 77 ± 1 | 3 ± 1 |  |

---

Start: COOC1(Cl)CC1

| product | barrier (kcal/mol) | reaction energy (kcal/mol) | kind |
|---|---|---|---|
| C=O.CCC(=O)Cl | 26 ± 1 | -74 ± 1 | loss of formaldehyde |
| OCOC1(Cl)CC1 | 59 ± 2 | -60 ± 1 |  |